Addition, calculated (electronic energies, gas phase; relative to separate molecules; closed-shell steps only; ±3 kJ/mol)

(reaction energy, barrier; kJ/mol)
CC1=N[C]CO1.NC1(S)C=N1 | CC1=N[C@@H](N[C@@]2(S)C=N2)CO1 | -298 | 16
C#CCl.C=NBC(=C)N | C=NB(C(=C)N)C(=C)Cl | -238 | 89
NC(O)SNO.NC/C(O)=C/Cl | NC[C@@](O)(CCl)O[C@H](N)SNO | -74 | 178
N/N=C(/N)CCl.O=c1socc1F | N/N=C(\CCl)NC1(O)SOC=C1F | 2 | 194
N/N=C(/N)CCl.O=c1socc1F | N/C(=C\Cl)N(N)C1(F)COSC1=O | -31 | 202
C/C=C/CBr.O=C(O)SCO | CC(/C=C/Br)C(O)(O)SCO | 26 | 214
C1=NOC1.OCO/C=N/O | O/N=C/OCOC1CON1 | -20 | 227